[4+2] cycloaddition: 12 computed examples (electronic energies, gas phase; relative to separate molecules; from a machine-learned potential, ±0.8 kcal/mol)

barrier, reaction energy in kcal/mol
C=C(C)/N=C/N.C=C(CO)N=O | CC1=N[C@H](N)[C@@](CO)(N=O)CC1 | 4.7 | -35.9
CC/C=N/C=O.S=COCCl | CC[C@H]1N=CO[C@H](OCCl)S1 | 18.6 | -20.3
C=C([SiH3])C#N.S=C1CC=NP1 | [SiH3]C1=C=NC2(CC=NP2)SC1 | 19.4 | 9.5
C=C=CC#CF.N=C1SOC1O | C=C1C=C=C(F)N[C@]12SO[C@H]2O | 20.3 | -41.8
C=C1C=CN=N1.OCC1(O)C=C1 | C=C1[C@H]2C=NN1[C@H]1[C@@H]2[C@]1(O)CO | 20.9 | -22.9
CC/C=C/PC.NC1=C(N=O)C1 | CC[C@H]1ON=C2C[C@]2(N)[C@@H]1PC | 21.0 | -37.8
CN(C)SC#N.OC#CC(F)=S | CN(C)SC1=NSC(F)=C=C1O | 22.5 | -18.5
C=C1C=CN=N1.OCC1(O)C=C1 | C=C1[C@H]2C=NN1[C@@H]1[C@H]2[C@]1(O)CO | 22.9 | -22.6
CC#C/C=C/N.OC1=CNC1Br | CC1=C=C[C@H](N)[C@@H]2N[C@@H](Br)[C@]12O | 28.5 | -25.6
C=CC#CC1=COO1.O=C1NC1Br | Br[C@H]1N[C@]12CC=C=C(C1=COO1)O2 | 32.1 | -5.1
C1=NC=C2CC12.O=c1cc(S)oo1 | SC1=C[C@]2(OO1)O[C@H]1N=C[C@@]23C[C@H]13 | 38.0 | 19.3
CN(C)NC#N.O=C=C=C=O | CN(C)Nc1nc(=O)c#co1 | 50.2 | 45.1